Computed activation energies (electronic energies, gas phase; relative to separate molecules; closed-shell steps only)

From C1=C(N2NO2)C1.CC1=C(O)C1O
* C[C@]1(C2(N3NO3)CC2)C(=O)[C@@H]1O, barrier 17.5 ± 0.8 kcal/mol  (addition)
* C1=C(N2NO2)C1.CC(=C=O)CO, barrier 35.0 ± 0.9 kcal/mol
* CC1=C(O[C@H]2C[C@@H]2N2NO2)[C@H]1O, barrier 41.5 ± 0.9 kcal/mol  (addition)
From CC1(Cl)OCNS1
* C=C1OCNS1.Cl, barrier 32.2 ± 0.5 kcal/mol  (loss of hydrogen chloride)
* C=C(Cl)SNCO, barrier 74.8 ± 0.5 kcal/mol
From C=C1C(=O)C[BH2-]/[N+]1=C\C
* C=C1C(=O)CBN1CC, barrier 25.4 ± 0.6 kcal/mol  ([1,3] hydrogen shift)
* CC1CC2=[N+]1[BH2-]CC2=O, barrier 41.2 ± 0.6 kcal/mol  (ring closure (ring of 4))
* C/C=[N+]1\BCC([O-])=C1C, barrier 59.5 ± 0.6 kcal/mol  ([1,4] hydrogen shift)
From CCCOC1(N=S)CO1
* CCCOC(C[O-])=[N+]=S, barrier 18.2 ± 2.1 kcal/mol  (ring opening)
* CCCOC1=NSCO1, barrier 26.1 ± 2.1 kcal/mol  ([1,3] shift of a group)
* CCC=O.S/N=C1/CO1, barrier 32.9 ± 2.1 kcal/mol
From CN[SiH](C)C=C(C)C
* [CH2-][SiH](C=C(C)C)[NH2+]C, barrier 63.9 ± 0.6 kcal/mol  ([1,3] hydrogen shift)
* C=C(C)C.C=[SiH]NC, barrier 81.0 ± 0.6 kcal/mol
* C.C/N=[SiH]\C=C(C)C, barrier 82.9 ± 0.6 kcal/mol  (loss of methane)
From C=C=C1CC1C(=O)N=O
* O=NC1=CCC#CCO1, barrier 35.0 ± 2.1 kcal/mol  ([3,3] sigmatropic shift)
* C=C=C=C/C=C(\O)N=O, barrier 49.9 ± 2.1 kcal/mol
* C=C=C1C=C1.O=C=NO, barrier 61.1 ± 2.1 kcal/mol
From CCN(C)OC(O)Br
* Br.CCN(C)OC=O, barrier 22.6 ± 0.6 kcal/mol  (loss of hydrogen bromide)
* C/C=[NH+]/C.O=CO.[Br-], barrier 33.2 ± 0.6 kcal/mol
* CCN(C)O.O=CBr, barrier 48.2 ± 0.6 kcal/mol
* C=NCC.OC(O)Br, barrier 53.7 ± 0.6 kcal/mol
From O=C=C1C2=NC12
* [C-]#[N+]C=C=C=O, barrier 1.1 ± 0.4 kcal/mol
* C#[N+][C-]=C=C=O, barrier 34.0 ± 0.4 kcal/mol
From NCCC(C=O)CN
* NC[C@H]1CCN[C@@H]1O, barrier 30.4 ± 0.6 kcal/mol
* C=N.NCC/C=C\O, barrier 46.7 ± 0.6 kcal/mol
* NCC[C@H]1CN[C@H]1O, barrier 50.0 ± 0.6 kcal/mol
* N=CC(CO)CCN, barrier 56.1 ± 0.6 kcal/mol
* NCCCCNC=O, barrier 74.0 ± 0.6 kcal/mol
* C=N.NCCCC=O, barrier 101.2 ± 0.6 kcal/mol
* C=N.CC(C=O)CN, barrier 107.6 ± 0.6 kcal/mol
From COC/C(Cl)=C1\CC1=O
* C=C(Cl)C1CC1=O.C=O, barrier 47.3 ± 0.6 kcal/mol  (loss of formaldehyde)
From CC[C@H](C)[C@]1(C)CC1(C)C
* CCC(C)/C(C)=C/C(C)C, barrier 71.8 ± 2.0 kcal/mol
From C=C(C=S)CO.NC1=CNC1O
* C[C@](C=S)(CO)[C@H]1N[C@@H](O)C1=N, barrier 19.7 ± 0.9 kcal/mol  (addition)